Lowest calculated barriers found (gas phase, no zero-point energy; reactants and products apart; closed-shell steps only)

reactant: CCSC(C)OCSN
product: C=COCSN.CCS
reaction energy: +24.9 ± 0.6 kcal/mol
barrier: 64.7 ± 0.7 kcal/mol

reactant: CCSC(C)OCSN
product: C=O.CCSC(C)SN
reaction energy: +13.6 ± 0.6 kcal/mol
barrier: 67.1 ± 0.6 kcal/mol

reactant: CCSC(C)OCSN
product: CC=S.CCOCSN
reaction energy: +25.2 ± 0.6 kcal/mol
barrier: 69.5 ± 0.6 kcal/mol

reactant: CCSC(C)OCSN
product: C=CSCC.NSCO
reaction energy: +17.5 ± 0.6 kcal/mol
barrier: 75.7 ± 0.6 kcal/mol

reactant: CCSC(C)OCSN
product: [CH2-][S+](N)OC(C)SCC
reaction energy: +35.8 ± 0.6 kcal/mol
barrier: 76.2 ± 2.1 kcal/mol

* * *

reactant: CO/C(S)=C\C(C)[SiH3]
product: CC([SiH3])C=C=S.CO
reaction energy: +19.0 ± 0.6 kcal/mol
barrier: 39.5 ± 0.6 kcal/mol

reactant: CO/C(S)=C\C(C)[SiH3]
product: COC(=S)CC(C)[SiH3]
reaction energy: -16.0 ± 0.6 kcal/mol
barrier: 44.6 ± 0.6 kcal/mol

reactant: CO/C(S)=C\C(C)[SiH3]
product: CO[C@H]1S[C@H]1[C@@H](C)[SiH3]
reaction energy: -2.6 ± 0.6 kcal/mol
barrier: 50.6 ± 2.1 kcal/mol

reactant: CO/C(S)=C\C(C)[SiH3]
product: CO[C@H](S)[C@H]1[SiH2][C@@H]1C
reaction energy: +8.8 ± 0.6 kcal/mol
barrier: 57.9 ± 0.6 kcal/mol

reactant: CO/C(S)=C\C(C)[SiH3]
product: C[C@@H](C(=O)S)[C@H](C)[SiH3]
reaction energy: -28.9 ± 0.6 kcal/mol
barrier: 72.4 ± 0.6 kcal/mol

reactant: CO/C(S)=C\C(C)[SiH3]
product: COC#CC(C)[SiH3].S
reaction energy: +41.6 ± 0.6 kcal/mol
barrier: 78.8 ± 0.7 kcal/mol

* * *

reactant: N#CC1=NC(F)C1=O
product: N#CC(=C=O)/N=C/F
reaction energy: -9.5 ± 0.6 kcal/mol
barrier: 26.1 ± 0.6 kcal/mol

reactant: N#CC1=NC(F)C1=O
product: N#CC#N.O=C=CF
reaction energy: +20.7 ± 0.6 kcal/mol
barrier: 46.0 ± 0.6 kcal/mol

reactant: N#CC1=NC(F)C1=O
product: N#CC1=C([O-])C(F)=[NH+]1
reaction energy: +37.1 ± 0.6 kcal/mol
barrier: 78.2 ± 0.6 kcal/mol

* * *

reactant: C=C(N=O)/C(C)=C(/C)O
product: C=C1N(O)C1(C)C(C)=O
reaction energy: +7.8 ± 0.6 kcal/mol
barrier: 22.7 ± 0.6 kcal/mol

reactant: C=C(N=O)/C(C)=C(/C)O
product: CC(=O)/C(C)=C(\C)N=O
reaction energy: -11.0 ± 0.6 kcal/mol
barrier: 26.1 ± 0.6 kcal/mol

reactant: C=C(N=O)/C(C)=C(/C)O
product: CC1=C(C)/C(=N/O)CO1
reaction energy: -31.7 ± 0.6 kcal/mol
barrier: 59.1 ± 0.6 kcal/mol

reactant: C=C(N=O)/C(C)=C(/C)O
product: C=C(O)/C(C)=C(\C)N=O
reaction energy: -1.6 ± 0.6 kcal/mol
barrier: 64.8 ± 0.7 kcal/mol

* * *

reactant: FC#CSC(=S)C1CCC1
product: FC1[C]SC(=S)C12CCC2
reaction energy: -8.6 ± 0.7 kcal/mol
barrier: 41.3 ± 0.8 kcal/mol

* * *

reactant: COC1(SN)CCC1
product: C=C.C=C(OC)SN
reaction energy: +23.7 ± 0.6 kcal/mol
barrier: 74.1 ± 2.1 kcal/mol

reactant: COC1(SN)CCC1
product: CO.NSC1=CCC1
reaction energy: +23.7 ± 0.6 kcal/mol
barrier: 77.7 ± 0.6 kcal/mol

* * *

reactant: C=Cc1c[nH]n(O)oo1.NC(N)=C1CC1
product: NC1(N)C2NN(O)OOC2=CCC12CC2
reaction energy: -46.1 ± 1.1 kcal/mol
barrier: 19.6 ± 1.1 kcal/mol

* * *

reactant: N=C1OC1O.O=c1o[nH]cc1O
product: N[C@]1([C@H]2NOC(=O)C2=O)O[C@@H]1O
reaction energy: -20.5 ± 0.8 kcal/mol
barrier: 25.5 ± 0.8 kcal/mol

reactant: N=C1OC1O.O=c1o[nH]cc1O
product: O=C1ON[C@H](N[C@@H]2O[C@@H]2O)C1=O
reaction energy: -11.7 ± 0.8 kcal/mol
barrier: 47.1 ± 0.8 kcal/mol